Computed reactions and their energies (gas phase, no zero-point energy; relative to separate molecules; products apart, ions in contact; closed-shell steps only; machine-learned potential)

Reactions of C[C@@]1(Cl)CC(=O)ON[C@]1(F)Br

| product | reaction energy (eV) |
|---|---|
| Br.CC1(Cl)CC(=O)ON=C1F | 0.43 ± 0.03 |
| CC(Cl)(CC(=O)Br)/C(F)=[NH+]\[O-] | 0.86 ± 0.03 |
| CC1(Cl)CC(=O)ON=C1Br.F | 0.24 ± 0.03 |
| CC1=CC(=O)ONC1(F)Br.Cl | 0.54 ± 0.03 |
| C=C1CC(=O)ONC1(F)Br.Cl | 0.66 ± 0.03 |
| C[C@@]1(Cl)C[C@]2(O)ON2[C@]1(F)Br | 0.85 ± 0.03 |
| C[C@@]1(Cl)C=C(O)ON[C@]1(F)Br | 0.72 ± 0.03 |
| C=C(O)ONC(F)(Br)C(=C)Cl | 1.73 ± 0.03 |

Reactions of CCNC=C=NC

| product | reaction energy (eV) |
|---|---|
| CC/N=C/C=N/C | -0.84 ± 0.02 |
| C/N=C\C=N.C=C | 0.43 ± 0.02 |
| C.C=NC=C=NC | 0.60 ± 0.02 |

Reactions of C=C(Cl)C(Cl)OC

| product | reaction energy (eV) |
|---|---|
| CO/C=C(\Cl)CCl | 0.06 ± 0.02 |
| C/C(Cl)=C\Cl.C=O | 0.46 ± 0.02 |
| COC1CC1(Cl)Cl | 0.63 ± 0.02 |
| C=C(Cl)C=O.CCl | 0.22 ± 0.02 |
| C#CC(Cl)OC.Cl | 1.50 ± 0.02 |
| C=C=C(Cl)OC.Cl | 1.45 ± 0.02 |
| C=C(OC)C(Cl)Cl | 0.05 ± 0.02 |

Reactions of CC(C)CNN.N=C(Cl)OCBr

| product | reaction energy (eV) |
|---|---|
| CC(C)CN(N)C(=N)OCBr.Cl | -0.55 ± 0.04 |

Reactions of C/C=N\CCOCC

| product | reaction energy (eV) |
|---|---|
| C/C=N\CCO.C=C | 0.69 ± 0.02 |
| C[C]NCCOCC | 1.38 ± 0.02 |
| C=CN=C.CCOC | 1.07 ± 0.02 |

Reactions of C=CC1CC1=S.CN1C=C1N

| product | reaction energy (eV) |
|---|---|
| C=C[C@@H]1C[C@@]12S[C@H]2/C(N)=N/C | -4.09 ± 0.03 |
| C=CC1=C([S-])C1.CN1CC1=[NH2+] | -1.00 ± 0.03 |

Reactions of FC([S-])=C=[SH+].O=CC=C=CCl

| product | reaction energy (eV) |
|---|---|
| O=CC/C(=C/Cl)C(=S)C(F)=S | -3.29 ± 0.03 |
| FC(=S)C#[S+].[O-]/C=C\C=C\Cl | -1.20 ± 0.09 |

Reactions of OC(OCl)OBr.OCOC#CBr

| product | reaction energy (eV) |
|---|---|
| C=O.O=C=C(Br)Br.OC(O)OCl | -1.93 ± 0.04 |